Calculated relative energies of isomers, kcal/mol (electronic energies, gas phase; best shapes found; from a machine-learned potential)

BCC(C)/C(C=C)=N\[SiH3] < BCC(C)C(=C=C)N[SiH3] < BCC(C)[C-](C=C)[NH+]=[SiH2]
0.0, 6.0 ± 0.6, 24.5 ± 0.7

CCC1=C[C@@H]2CCN[C@H]1C2 < CCC1=CCC(CC=N)C1 < CC[C@]12C[C@@H]3CCN1[C@H]2C3 < CC/C=C/C1CC=NCC1 < CCC1=CNCC[C@@H]2C[C@H]12
0.0, 3.7 ± 0.7, 4.1 ± 0.7, 6.6 ± 0.7, 17.6 ± 0.7

C=N/N=C/CC(S)CC < CC[C@@H]1C[C@@H](/N=N/C)S1 < C=NN[C@@H]1C[C@@H](CC)S1
0.0, 3.1 ± 0.6, 3.3 ± 0.6

F[C@@]1(Cl)OC[C@@H](Cl)[C@H]1S < F[C@@]1(Cl)[C@H](Cl)CO[C@H]1S < F[C@]1(S)[C@H](Cl)CO[C@@H]1Cl < O=C[C@@](F)(S)[C@H](Cl)CCl < FC(=S)C(Cl)COCCl < FC(=S)C(Cl)OCCCl
0.0, 8.4 ± 0.6, 8.6 ± 0.6, 10.2 ± 0.7, 17.4 ± 0.6, 19.2 ± 0.7

C/C(O)=C1/CN=CO1 < C=NCC(=O)C(=C)O < CC(=O)C12CN1CO2 < C=C(O)C12CN1CO2
0.0, 8.6 ± 0.6, 36.7 ± 0.6, 46.5 ± 0.6

CS[C@@H](C)[C@@H](S)C=N < CS[C@@H](C)[C@H](N)C=S < C=C[C@H](N)[C@@H](S)SC < CS[C@@H](C)[C@@H]1N[C@H]1S < C=[S+][C@@H](C)[C@H](N)C[S-]
0.0, 2.6 ± 0.6, 5.7 ± 0.6, 13.0 ± 0.6, 51.1 ± 2.1